Calculated reactions (gas phase, no zero-point energy; products apart, ions in contact; closed-shell steps only)

C[C@H]1[CH:1]=C[NH:2][C@@:3]1(C)[NH2:4]>>CC([CH2:1]C=[NH:2])[C:3](C)=[NH:4]
broken N2–C3, N4–H5; formed C1–H5
Ea = 45.6 ± 0.6 kcal/mol   energy change 5.1 ± 0.6 kcal/mol

C[C@H]1C=C[NH:1][C@@:2]1(C)[NH2:3]>>CC1C=C[N:1]=[C:2]1C.[NH3:3]
broken N1–H4, C2–N3; formed N3–H4
Ea = 49.7 ± 0.6 kcal/mol   energy change 8.9 ± 0.6 kcal/mol

C[C@H]1C=C[NH:1][C@@:2]1(C)[NH2:3]>>CC(/C=C\[NH2:1])[C:2](C)=[NH:3]
broken N1–C2, N3–H4; formed N1–H4
Ea = 57.2 ± 0.6 kcal/mol   energy change 6.3 ± 0.6 kcal/mol

C[C@H:1]1C=C[NH:2][C@@:3]1(C)N>>C/[C:1](=C/C=[NH:2])[CH:3](C)N
broken C1–H4, N2–C3; formed C3–H4
Ea = 66.5 ± 0.6 kcal/mol   energy change 12.6 ± 0.6 kcal/mol

C[C@]1(N)[C@@H:2]([CH3:1])C=C[NH:3]1>>CC1(N)[CH:2]=CC=[N:3]1.[CH4:1]
broken C1–C2, N3–H4; formed C1–H4
Ea = 79.9 ± 0.6 kcal/mol   energy change 13.3 ± 0.6 kcal/mol

CC([O:3][CH:2](C)C=[CH2:1])=[C:4]=C=S>>CC(=[O:3])[C:4](=C=S)[CH2:1]/C=[CH:2]/C
broken C2–O3; formed C1–C4
Ea = 31.4 ± 0.7 kcal/mol   energy change -24.2 ± 0.7 kcal/mol

CC(OC([CH3:3])=[C:4]=C=S)[CH:2]=[CH2:1]>>C[C@H]1OC(=[CH2:3])[C:4](=C=S)[C@@H:2]1[CH3:1]
broken C3–H5; formed C1–H5, C2–C4
Ea = 53.4 ± 0.7 kcal/mol   energy change -22.0 ± 0.7 kcal/mol

CO/N=[C:1](/C=[S:2])[CH:3](C)[CH3:4]>>CON=[C:1]=C[SH:2].C[CH:3]=[CH2:4]
broken C1–C3, C4–H5; formed S2–H5
Ea = 67.0 ± 0.6 kcal/mol   energy change 48.4 ± 0.6 kcal/mol

CC(C)/[C:3](=[N:2]\[O:1]C)[CH:4]=S>>CC(C)[C:3]#[N:2].C[O-:1].[S+]#[CH:4]
broken O1–N2, C3–C4
Ea = 76.3 ± 2.1 kcal/mol   energy change 64.5 ± 2.1 kcal/mol

O=[N:3][O:2][CH2:1][F:4]>>O=[N:3][F:4].[CH2:1]=[O:2]
broken C1–F4, O2–N3; formed N3–F4
Ea = 37.0 ± 0.3 kcal/mol   energy change 21.2 ± 0.4 kcal/mol

O=[N:3][O:2][CH2:1]F>>F[CH:1]=[O:2].O=[NH:3]
broken C1–H4, O2–N3; formed N3–H4
Ea = 37.1 ± 0.3 kcal/mol   energy change 1.9 ± 0.3 kcal/mol